Calculated reactions, lowest barriers found (gas phase, electronic energies; products apart; from a machine-learned potential, ±0.4 kcal/mol)

product, reaction energy, barrier (kcal/mol)

C=CCC/C=C(/O)OC
C=CCCC=C=O.CO	+13.1	43.7  (loss of methanol)
C=CCCCC(=O)OC	-29.6	46.0  ([1,3] hydrogen shift)
C=CCCC#COC.O	+38.4	86.5  (loss of water)
COC(O)=C1CCCC1	-18.0	109.1